Calculated relative energies of isomers, kcal/mol (gas phase, no zero-point energy; best shapes found)

isomer,energy
CCC(O)/C=N\OC(C)=O,0.0
CC[C@H]1C=NO[C@](C)(O)O1,1.4 ± 0.7
CCC(CN=O)OC(C)=O,9.2 ± 0.7

isomer,energy
CC1=N[C@H]2SC[C@@]12F,0.0
C=C=N/C=C(/F)CS,7.1 ± 0.6
C=C1N=CC1(F)CS,8.4 ± 0.6
FCC1=NC=C1CS,40.5 ± 0.6
C=C1[NH+]=CC1(F)C[S-],48.1 ± 0.6

isomer,energy
CCO[C@H](Cl)[Si@H](C)OCO,0.0
CCO[C@H](OCO)[Si@@H](C)Cl,2.9 ± 0.7
CCOC(Cl)(OCO)[SiH2]C,34.2 ± 0.7

isomer,energy
O=C1COCCC1O,0.0
O[C@@]12CO[C@@H]1CCO2,15.2 ± 0.3
OCC1=C(O)CCO1,15.6 ± 0.3
OC[C@@]12OCC[C@@H]1O2,18.4 ± 0.3
O[C@H]1CCO[C@@]12CO2,23.7 ± 0.3
C=C[C@H](O)[C@@]1(O)CO1,29.5 ± 0.3
CCOC1(C=O)CO1,33.0 ± 0.3

isomer,energy
C=C(C)C(C)(F)Br,0.0
C/C=C/C(C)(F)Br,0.2 ± 0.5
C=CCC(C)(F)Br,1.8 ± 0.5
C/C(Br)=C/CCF,3.1 ± 0.5
C[C@]1(Br)CC[C@@H]1F,3.2 ± 0.5
CC(F)(Br)C1CC1,6.5 ± 0.5
FC(CBr)C1CC1,10.5 ± 0.5

isomer,energy
CB1ON1C(C)(C)C=O,0.0
CB(N=O)C(C)(C)C=O,29.0 ± 2.1
CB(CC(C)C=O)N=O,29.2 ± 2.1
CC1(C)B(N=O)CC1O,44.8 ± 2.1